Calculated relative energies of isomers, kJ/mol (electronic energies, gas phase; best shapes found; machine-learned potential)

isomer,energy
COC1=CCCN=C1CO,0
COC1=C(CO)NCC=C1,44 ± 3
COC1=CCCNC12CO2,84 ± 3
COC1=C[C@H]2CN2[C@H]1CO,103 ± 3
C=[O+][C-]1C=CCNC1CO,232 ± 9